Calculated reactions, lowest barriers found (electronic energies, gas phase; ±4 kJ/mol)

reaction, barrier, reaction energy (kJ/mol)
C[BH2-][S+](C)C(=O)Cc1ccco1>>C[BH-]1[S+](C)C(=O)CC12C=CCO2,225,-33
C[BH2-][S+](C)C(=O)Cc1ccco1>>C[BH2-][S+](C)C(=O)/C=C\C=C/C=O,269,64
C[BH2-][S+](C)C(=O)Cc1ccco1>>C=C=CC(=O)CC(=O)[S+](C)[BH2-]C,378,114
C[BH2-][S+](C)C(=O)Cc1ccco1>>C[BH2-][S+](C)C(=O)CC=C=CC=O,379,115